Hydrogen shift, calculated barrier and reaction energy (gas phase, no zero-point energy; closed-shell steps only; machine-learned potential, ±3 kJ/mol)

(barrier, reaction energy; kJ/mol)
COC1=CCNC(O)C1>>COC1=CC[NH2+]C(O)[CH-]1  287  191
C=C1CNN([SiH3])C1(C)C>>C=C1[CH-]N[NH+]([SiH3])C1(C)C  288  261
CN1CC(O)C(CCCl)=N1>>C[NH+]1CC(O)=C(CCCl)[N-]1  246  166
O=c1cc(B(O)O)cc[nH]1>>OB(O)c1ccnc(O)c1  156  -3
CCN1CC(C)(CC[SiH3])O1>>CCN1[CH-]C(C)(CC[SiH3])[OH+]1  372  360
O=c1cc(S)cc[nH]1>>Oc1cc(S)ccn1  156  -1